[1,3] hydrogen shift, calculated (gas phase, electronic energies; closed-shell steps only; ±0.5 kcal/mol)

(barrier; kcal/mol)
C[C@@]1(Cl)[C@@H]2C(=S)[C@@]21O>>C[C@@]1(Cl)C2=C(S)[C@@]21O  65.6
COC(=O)C1CS1>>CO/C(O)=C1\CS1  74.6
CS(=O)(=O)C1CS1>>C=S(=O)(O)C1CS1  64.1
COC[SH+]CC#N>>C[OH+]CSCC#N  23.0
CC1=C(C)N[C@@H](N)[C@@H](N)C1>>[CH2-]C1=C(C)C[C@H](N)[C@H](N)[NH2+]1  73.8
O=[N+]([O-])C1CS1>>[O-]/[N+](O)=C1\CS1  63.7
C[BH2-]O/C(C)=[O+]\CF>>C=C(OCF)[OH+][BH2-]C  78.8
C#CC(C)(C)C(=O)CO>>C#CC(C)(C)/C(O)=C\O  73.2
CCSCCC=O>>CCSC/C=C/O  69.2
C=C(O)C(=C)PC>>C=C(PC)C(C)=O  57.1